Addition, calculated (gas phase, electronic energies; relative to separate molecules; closed-shell steps only; from a machine-learned potential)

(reaction energy, barrier; kcal/mol)
C/C(Br)=C/N.Oc1nc(O)c(F)o1 → CC(Br)(CN)n1c(O)c(F)oc1=O: -25 ± 1, 34 ± 1
C=CCCBN.COC(O)C#N → COC(O)C(=N)C/C=C\CBN: -18 ± 1, 36 ± 1
C/N=C(\O)ON.S=CC#CSS → C/N=C(/ON)OSC=C=CSS: -4 ± 1, 55 ± 1
C=NC12C=C1C2.O=CCC(=O)O → O=C(O)/C=C\OCNC12C=C1C2: -15 ± 1, 25 ± 1
N[C@@H]1C[Si@H]1N.O/C(=C\F)N1NO1 → N[C@@H]1C[Si@H]1N[C@@](O)(CF)N1NO1: -28 ± 1, 63 ± 1
CCNNC.COC(=O)CS → CCN(NC)C(O)(CS)OC: +4 ± 1, 35 ± 1
C=CCCSS.O/C=C1\NC1O → C[C@@H](CCSS)[C@]1(C=O)N[C@@H]1O: -46 ± 1, 29 ± 1
ClC1=C2CC2=CO1.O=C1O[SiH2]1 → O=C1O[Si@@H]1[C@@]1(Cl)OCC2=C1C2: -22 ± 1, 18 ± 1
C=CC(Cl)PO.SC1CCNS1 → C[C@@H](S[C@H]1CCNS1)[C@H](Cl)PO: -25 ± 1, 45 ± 2
C=CONF.CCC1C=NC1 → CC[C@@H]1C=N[C@@H]1CCONF: -27 ± 1, 39 ± 1
C#C/C=C\OC.FCC1C[SiH2]1 → C=C=C[C@@H](OC)[Si@H]1C[C@@H]1CF: -24 ± 1, 41 ± 1
CO/N=C(/C)N.NC(=O)c1nc(=S)oo1 → C=C(N)N(OC)C(N)(O)c1nc(=S)oo1: +20 ± 1, 37 ± 1
C=C1CC(S)C1.CC(Br)OC=O → C[C@@H](Br)O[C@H](O)CC1=C[C@H](S)C1: -8 ± 1, 36 ± 1
C=C(CC)SO.O=c1cc(S)oo1 → CCC(C)(SO)Sc1cc(=O)oo1: -23 ± 1, 16 ± 1
CCSC=O.OCC(Cl)SO → CCS[C@@H](O)OC[C@H](Cl)SO: 0 ± 1, 46 ± 1
CC1=C(Cl)SC1.O=C(Br)PNO → C=C1CS[C@@]1(Cl)[C@](O)(Br)PNO: -6 ± 1, 43 ± 1
CC(C#N)C#N.S[C@@]12CC[C@@H]1C2 → C[C@H](C#N)C(=N)S[C@@]12CC[C@@H]1C2: -14 ± 1, 48 ± 1
C=C(C)PCBr.C=C(P)/N=N/Cl → C=C(C)PC(Br)N(Cl)/N=C(\C)P: -13 ± 1, 45 ± 1
ClC1=C2CC2=CO1.O=C1O[SiH2]1 → O=C1O[Si@@H]1[C@@H]1O[C@@H](Cl)C2=C1C2: -22 ± 1, 13 ± 1
CPCC=O.C[SiH](C)CO → CPCCO[Si](C)(C)CO: -45 ± 1, 33 ± 1
CS/C=C(\C)O.OB1NC1F → CSC[C@@](C)(O)N1B(O)[C@@H]1F: -19 ± 1, 41 ± 1
CC(S)Br.NC=C=CP → CC(Br)S/C(=C/P)CN: -34 ± 1, 43 ± 1
C/C=C1/ON1C.CCOC1=CN1 → CCO[C@@]1([C@H](C)[C@@H]2ON2C)C=N1: -68 ± 1, 23 ± 1
CP(C)/N=C/S.N/N=C\C(=O)S → CP(C)N(CS)C(N=N)C(=O)S: +1 ± 1, 44 ± 1
CCC1=CCC1.OC(O)CC=S → CCC1=CCC1SCCC(O)O: -24 ± 1, 21 ± 1